Computed barriers and reaction energies (gas phase, electronic energies; reactants and products apart; closed-shell steps only; machine-learned potential)

C[CH:1]1[CH2:2][N:3](C)[C:4]1=O → C[CH:1]=[CH2:2].C[N:3]=[C:4]=O (retro-[2+2] cycloaddition): broken C1–C4, C2–N3; barrier 237 ± 2 kJ/mol; ΔE = +65 ± 2 kJ/mol

CC1C[N:1]([CH3:2])[C:3]1=O → CC(C[N:1]=[CH2:2])[CH:3]=O (rearrangement): broken N1–C3, C2–H4; formed C3–H4; barrier 333 ± 2 kJ/mol; ΔE = +70 ± 2 kJ/mol

C[CH:1]1C[N:2](C)[C:3]1=O → C[C:1](C[NH:2]C)=[C:3]=O (rearrangement): broken C1–H4, N2–C3; formed N2–H4; barrier 344 ± 2 kJ/mol; ΔE = +91 ± 2 kJ/mol

CN1C[CH:1](C)C1=[O:2] → CN1C[C:1](C)=C1[OH:2] ([1,3] hydrogen shift): broken C1–H3; formed O2–H3; barrier 375 ± 2 kJ/mol; ΔE = +140 ± 2 kJ/mol

---

CP([CH:1](C)[Cl:2])[SH:3] → CP(=[CH:1]C)=[S:3].[ClH:2] (loss of hydrogen chloride): broken C1–Cl2, S3–H4; formed Cl2–H4; barrier 149 ± 2 kJ/mol; ΔE = +75 ± 2 kJ/mol

CP(S)[CH:2]([CH3:1])[Cl:3] → CP(S)[CH:2]=[CH2:1].[ClH:3] (loss of hydrogen chloride): broken C1–H4, C2–Cl3; formed Cl3–H4; barrier 217 ± 2 kJ/mol; ΔE = +88 ± 2 kJ/mol

C[CH:1]([Cl:2])[P:3](S)[CH3:4] → C[CH:1]([P:3](S)[Cl:2])[CH3:4] (rearrangement): broken C1–Cl2, P3–C4; formed C1–C4, Cl2–P3; barrier 250 ± 2 kJ/mol; ΔE = -63 ± 2 kJ/mol

CC(Cl)[P:1]([CH3:2])[SH:3] → CC(Cl)[P:1]=[CH2:2].[SH2:3] (loss of hydrogen sulfide): broken P1–S3, C2–H4; formed S3–H4; barrier 297 ± 2 kJ/mol; ΔE = +172 ± 2 kJ/mol

---

CP(N)[CH2:4]C=[CH2:3].O=c1oo[cH:1][c:2]1[SiH3] → CP(N)/[CH:4]=C/[CH2:3][C:2]1([SiH3])C(=O)OO[CH2:1]1 (addition): broken C4–H5; formed C1–H5, C2–C3; barrier 163 ± 4 kJ/mol; ΔE = -44 ± 4 kJ/mol

CP(N)C[CH:4]=[CH2:3].O=c1oo[cH:1]c1[SiH3:2] → CP(N)C[C@@H:4]([C@@H:1]1OOC(=O)C1=[SiH2:2])[CH3:3] (addition): broken Si2–H5; formed C1–C4, H5–C3; barrier 179 ± 4 kJ/mol; ΔE = +3 ± 4 kJ/mol

CP(N)[CH2:4]C=[CH2:3].[SiH3]c1coo[c:2]1=[O:1] → CP(N)/[CH:4]=C/[CH2:3][O:1][CH:2]1OOC=C1[SiH3] (addition): broken C4–H5; formed O1–C3, C2–H5; barrier 243 ± 4 kJ/mol; ΔE = +58 ± 4 kJ/mol

CP(N)C[CH:4]=[CH2:3].[SiH3]c1c(=[O:1])oo[cH:2]1 → CP(N)C[C@H:4]1[C@H:2]2OOC(=C2[SiH3])[O:1][CH2:3]1 ([4+2] cycloaddition): formed O1–C3, C2–C4; barrier 285 ± 4 kJ/mol; ΔE = +231 ± 4 kJ/mol

---

CO/[C:1]([CH:2]=O)=[N:3]\C(C)O → CO[C:1][NH:3]C(C)O.[O+]#[C-:2] (loss of carbon monoxide): broken C1–C2, C2–H4; formed N3–H4; barrier 229 ± 3 kJ/mol; ΔE = +87 ± 3 kJ/mol

C[CH:3](O)/N=C(/C=O)[O:2][CH3:1] → C/[C:3](O)=N\C(C=O)=[O:2].[CH4:1] (loss of methane): broken C1–O2, C3–H4; formed C1–H4; barrier 272 ± 3 kJ/mol; ΔE = -57 ± 3 kJ/mol

---

O=c1oo[cH:3]c1[SiH3:4].S=[C:1]=[C:2]=C1CC1 → O=C1OO[CH:3]([C:2](=C2CC2)[CH:1]=S)C1=[SiH2:4] (addition): broken Si4–H5; formed C1–H5, C2–C3; barrier 132 ± 9 kJ/mol; ΔE = -50 ± 4 kJ/mol

---

O=[C:3]([O:2]C#[N:1])[C@@:4]12SCC[C@@H]1[SiH2:5]2 → O=[C:3]=[C:4]1SCCC1[SiH2:5][N:1]=C=[O:2] (rearrangement): broken O2–C3, C4–Si5; formed N1–Si5; barrier 63 ± 3 kJ/mol; ΔE = -205 ± 3 kJ/mol

N#COC(=[O:1])[C@:2]12[SiH2][C@H]1C[CH2:3][S:4]2 → N#CO/C([OH:1])=[C:2]1\[SiH2]C1C[CH:3]=[S:4] (rearrangement): broken C2–S4, C3–H5; formed O1–H5; barrier 305 ± 3 kJ/mol; ΔE = +198 ± 3 kJ/mol

---

C=NC[CH2:1]N=[NH:2].C[BH:3]C/[CH:4]=[CH:5]/[NH2:6] → C=NC/[CH:1]=N\[NH:2][CH:5]1[CH2:4]C[BH-:3](C)[NH2+:6]1 (two become one): broken C1–H7; formed N2–C5, H7–C4, B3–N6; barrier 158 ± 4 kJ/mol; ΔE = -185 ± 4 kJ/mol

---

C=C(C)C1=[CH:1][C:2][S:3]1 → C=C(C)C([C:1]#[CH:2])=[S:3] (rearrangement): broken C1–H4, C2–S3; formed C2–H4; barrier 56 ± 2 kJ/mol; ΔE = -168 ± 2 kJ/mol